Computed reactions, easiest found (gas phase, no zero-point energy; relative to separate molecules; from a machine-learned potential, ±1 kcal/mol)

# C=C1CC2=C(C1)OO2.S=C1C[C@@H]2C[C@H]12

| product | barrier (kcal/mol) | reaction energy (kcal/mol) |
|---|---|---|
| C1=C(CS[C@H]2C[C@@H]3C[C@@H]32)CC2=C1OO2 | 25.4 | -16.0 |
| C=C1C[C@H]2OO[C@@]2(SC2=C3C[C@H]3C2)C1 | 28.5 | -2.2 |